Calculated relative energies of isomers, kJ/mol (electronic energies, gas phase; best shapes found)

| isomer | energy |
|---|---|
| C[C@H]1[C@H]2CC[C@]1(S)CC2=O | 0 |
| CCC1CCC(S)=CC1=O | 16 ± 3 |
| CCC1CCC(=S)CC1=O | 27 ± 3 |
| CCC1=C(O)CC(=S)CC1 | 67 ± 3 |
| C=C(S)CC(=O)C(=C)CC | 118 ± 3 |
| CC/C=C/CC(=S)CC=O | 139 ± 3 |

---

| isomer | energy |
|---|---|
| Br[SiH2]Cc1ccco1 | 0 |
| Br[SiH2]/C=C1/C=CCO1 | 46 ± 2 |
| C=C=C/C=C\O[SiH2]Br | 68 ± 2 |
| O/C=C\C=C=C[SiH2]Br | 143 ± 3 |
| Br[Si@H]1C[C@@]12C=CCO2 | 158 ± 2 |

---

| isomer | energy |
|---|---|
| C/C=C1\[C@@H]2P(C)[Si@]12C=O | 0 |
| CC#C[C@H]1[Si@H](C=O)P1C | 16 ± 3 |
| C=P[SiH](C=O)C=C=CC | 19 ± 3 |
| C=C=C=C[SiH](C=O)PC | 46 ± 3 |

---

| isomer | energy |
|---|---|
| CCC1C[NH2+][B-](C)(C#N)C1 | 0 |
| CCC1CN=C(N)B(C)C1 | 113 ± 3 |
| CCC1CNC(=N)B(C)C1 | 115 ± 3 |
| CB1C(=N)NC[C@H](C)[C@@H]1C | 123 ± 3 |
| C[B-]12CCC(C[NH2+]C1=N)C2 | 184 ± 3 |

---

| isomer | energy |
|---|---|
| C[C@H]1CCC[C@@]1(F)Cl | 0 |
| C[C@]1(Cl)CC[C@@H](F)C1 | 3 ± 2 |
| C[C@]1(Cl)CCC[C@H]1F | 6 ± 2 |
| C[C@H]1[C@@H](Cl)CC[C@H]1F | 11 ± 2 |

---

| isomer | energy |
|---|---|
| C=CC(CC)[C+](C)C | 0 |
| C/C=C\C(C)[C+](C)C | 10 ± 1 |
| C=CC(C)C[C+](C)C | 18 ± 1 |
| [CH2+]/C=C\CC(C)(C)C | 32 ± 1 |